Isomers by computed energy, eV (electronic energies, gas phase; best shapes found; from a machine-learned potential)

CCC1=CN=NC1 < CCC1[C]NN=C1 < C/C=C1\[C]NNC1 < CCC1=[C-][NH+]=NC1 < CCC1=C=NNC1
0.00, 1.12 ± 0.02, 1.64 ± 0.02, 2.11 ± 0.02, 2.68 ± 0.02

CC#CC(N)(CC)CC < CCC(N)=C1[C@@H](C)[C@@H]1C < C/C=C1/[C@@H](C)[C@]1(N)CC < C/C=C1/NC1(CC)CC
0.00, 0.07 ± 0.03, 0.28 ± 0.03, 0.32 ± 0.03

CN[C@@]1(CCl)OCCN[C@H]1C < C/N=C(\CCl)C(C)NCCO < C=N[C@@H](C)[C@@](CCl)(NC)OC
0.00, 0.48 ± 0.03, 0.97 ± 0.03

C[C@@H]1CP[C@H](SCCN)O1 < CC(O)C/P=C\SCCN < C=CCPC(O)SCCN
0.00, 0.31 ± 0.03, 0.74 ± 0.03

CCC(C)(C=O)CS < CC(CS)CCC=O < C[C@@]1(CS)CC[C@@H]1O
0.00, 0.07 ± 0.02, 0.52 ± 0.02

CSP(O)C(C)N(C)C=S < CSP1O[C@@H](S)N(C)[C@H]1C < CSPC(C)N(C)C(=O)S < CSP1OC([S-])[NH+](C)C1C < C=CP(OC(S)NC)SC < CS/P=C(\C)N(C)C(O)S
0.00, 0.28 ± 0.03, 0.36 ± 0.03, 0.95 ± 0.03, 1.05 ± 0.03, 1.42 ± 0.03

CC/C=N/C(C)CC < CCC/C=N/CCC < C/C=C/CNCCC < CCCN1CC1CC < C=[N+]([CH-]CC)CCC < CCC[NH+]1[CH-]C1CC
0.00, 0.12 ± 0.02, 0.51 ± 0.02, 0.81 ± 0.02, 1.67 ± 0.02, 3.00 ± 0.02

N/C=C/CS < NCCC=S < NC/C=C/S < SCC1CN1
0.00, 0.16 ± 0.02, 0.21 ± 0.02, 0.61 ± 0.02

C[C@@H]1CSC[C@H]1Cl < C/C=C(\Cl)CSC < C/C=C\C(Cl)SC
0.00, 0.81 ± 0.02, 0.95 ± 0.02

CCCC1CN(C)CN1 < CCCC(=N)CN(C)C < CCC/C(N)=C\N(C)C < CCC/N=C\CN(C)C
0.00, 0.18 ± 0.03, 0.36 ± 0.03, 0.70 ± 0.03